Calculated relative energies of isomers, kcal/mol (gas phase, no zero-point energy; best shapes found)

CN1CC(=S)CN1  0.0
CN1C=C(S)CN1  1.6 ± 0.5
CN1C[C@@H]2S[C@@H]2N1  1.8 ± 0.5
C=NNCC(=C)S  6.1 ± 0.5
C[N+]1=NCC([S-])C1  23.4 ± 2.1
C[NH+]1CC([S-])=CN1  29.0 ± 0.5
CN1C=C([S-])C[NH2+]1  31.6 ± 0.5

C=CC1SC(CS)S(=O)N1C  0.0
C=C[C@@H]1S[C@@H](CS)SON1C  38.1 ± 0.8
C=NOSC(CS)S/C=C/C  39.1 ± 0.8
C/C=C\N(C)OSC(=S)CS  41.5 ± 0.8

C=NC(C)(Br)CS  0.0
CC(C=S)NCBr  5.3 ± 0.5
C=N[C@@H](C)[C@H](S)Br  5.8 ± 0.5
C=NC(C)[CH-][SH+]Br  33.9 ± 0.5

N/N=C/C(=C/C=S)CO  0.0
N=N/C=C(\CO)C1CS1  11.2 ± 0.7
N/N=C/[C@]1(CO)[C@@H]2S[C@@H]21  30.0 ± 0.7

OCN1CCN(N=C=S)S1  0.0
ON1CCN(N=C=S)SC1  23.6 ± 0.7
ON(C=S)CC/N=N\C=S  33.3 ± 0.7
CCN(N=C=S)SCN=O  41.5 ± 0.7
CSN(CCN=O)N=C=S  43.2 ± 0.7
C=[S+]N(CC[N-]O)N=C=S  86.0 ± 2.1

C/C(C=N)=C(/C)P(C)CO  0.0
CC1=NCC1(C)P(C)CO  5.1 ± 0.7
CC1=CNC1(C)P(C)CO  13.7 ± 0.7
CC1=CNC(C)=P1(C)CO  15.6 ± 0.7

N#CN1SCCCP1O  0.0
CCCSN(C#N)P=O  5.5 ± 0.6
N=C=NP(O)CCC=S  7.0 ± 0.7
N#CNSCCCP=O  21.7 ± 0.6
N=C=N[S+]1CCCP1[O-]  21.7 ± 0.7
N=C=NSCC/C=P\O  32.1 ± 0.7
N=C=NSCC/C=P/O  33.2 ± 0.7
N#CN=P(=[OH+])CCC[S-]  46.5 ± 2.1

N=C=NCCC(N)O  0.0
N=CN1CCC(N)O1  27.6 ± 0.6
C=CC(N)O/N=C\N  30.9 ± 0.6
N=CCCN(O)C=N  38.7 ± 0.6

CC/C=C(/C)C(=O)BOC  0.0
CCC=C=C(BOC)OC  26.5 ± 0.7
C=[O+]/[BH-]=C(\C=C/CC)OC  57.6 ± 2.1

[NH2+]=C1C=C([BH2-]Cl)CC1  0.0
N[C@@]12CC[C@]1(BCl)C2  7.6 ± 0.6
CC/C([BH2-]Cl)=C\C#[NH+]  34.9 ± 0.6